Loss of hydrogen sulfide, calculated (electronic energies, gas phase; products apart; closed-shell steps only)

(barrier, reaction energy; kcal/mol)
- CB(N)CC(C)S → C=CCB(C)N.S: 63.6 ± 0.6, 21.1 ± 0.5
- CC(C)C(C)(S)Cl → C=C(Cl)C(C)C.S: 67.5 ± 2.1, 19.5 ± 0.5
- CB(N)CC(C)S → C/C=C\B(C)N.S: 68.5 ± 0.5, 20.4 ± 0.5
- F[C@]1(S)COC[C@@H]1Cl → FC1=COCC1Cl.S: 73.3 ± 0.6, 22.3 ± 0.6
- CC(C)(CF)C(O)(F)SS → CC(C)(CF)SC(=O)F.S: 75.8 ± 0.8, 5.1 ± 0.7
- C=CCCN(N)CS → C=CCCCN=N.S: 81.5 ± 0.6, 9.8 ± 0.6